Calculated relative energies of isomers, kcal/mol (electronic energies, gas phase; best shapes found; from a machine-learned potential, ±0.5 kcal/mol)

CC(=N)C(=O)O < C=C(N)C(=O)O < CC(=[NH2+])C(=O)[O-] < N[C]CC(=O)O < N=C1CC1(O)O
0, 1, 14, 38, 54